Loss of hydrogen chloride, calculated barrier and reaction energy (electronic energies, gas phase; products apart; closed-shell steps only; machine-learned potential, ±0.6 kcal/mol)

(barrier, reaction energy; kcal/mol)
C/C(=C/CN)CCl>>C=C(C)/C=C\N.Cl  48.4  10.0
CC#CCC(C)(F)Cl>>C=C(F)CC#CC.Cl  57.1  21.8
NCCCC(Cl)OC=O>>Cl.NCC/C=C/OC=O  52.5  19.3
C=C(Cl)C(C)C(=O)CC>>C=C=C(C)C(=O)CC.Cl  71.1  25.2
C[C@H]1OC[C@]1(Cl)CF>>CC1OC=C1CF.Cl  65.8  21.6
C/C(=C/CN)CCl>>C=C(C)/C=C/N.Cl  46.0  7.9
COS(=O)(=O)OCCCl>>C=COS(=O)(=O)OC.Cl  66.9  17.5
CC(Br)(/C=C/Cl)OCN>>C#CC(C)(Br)OCN.Cl  85.8  35.9
C/C=C(Cl)\C(CC)=N\C>>CC#C/C(CC)=N/C.Cl  66.7  27.6
ClC1=CSSBC1>>B1C=C=CSS1.Cl  75.1  42.6